Lowest calculated barriers found (gas phase, electronic energies; products apart; closed-shell steps only)

From FCC1=COC1
→ C=C(C=O)CF: activation energy 27.2 ± 0.4 kcal/mol, energy change -28.5 ± 0.4 kcal/mol
→ C#CCF.C=O: activation energy 80.6 ± 0.4 kcal/mol, energy change 21.4 ± 0.4 kcal/mol
From CC1CNC=C(F)C1
→ C=CCNCC(=C)F: activation energy 71.6 ± 0.6 kcal/mol, energy change 26.6 ± 0.6 kcal/mol
→ C[C-]1C[NH2+]C=C(F)C1: activation energy 79.6 ± 0.6 kcal/mol, energy change 76.5 ± 0.6 kcal/mol
→ C=C(C)CC(F)C=N: activation energy 82.3 ± 0.6 kcal/mol, energy change 12.4 ± 0.6 kcal/mol
→ C=N/C=C(/F)CCC: activation energy 105.9 ± 0.6 kcal/mol, energy change 15.4 ± 0.6 kcal/mol
From CCC(C)O/C=N/N
→ C/C=C\C.NNC=O: activation energy 47.5 ± 0.6 kcal/mol, energy change 5.6 ± 0.6 kcal/mol
→ C=CCC.NNC=O: activation energy 47.6 ± 0.6 kcal/mol, energy change 7.0 ± 0.6 kcal/mol
→ CCC(C)N(N)C=O: activation energy 51.7 ± 0.6 kcal/mol, energy change -17.0 ± 0.6 kcal/mol
→ CCC(C)O/[C-]=N/[NH3+]: activation energy 55.0 ± 0.6 kcal/mol, energy change 50.0 ± 0.6 kcal/mol
→ C=CCC.N/N=C/O: activation energy 63.9 ± 0.6 kcal/mol, energy change 18.6 ± 0.6 kcal/mol
→ C/C=C/C.N/N=C/O: activation energy 65.0 ± 0.6 kcal/mol, energy change 16.2 ± 0.6 kcal/mol
→ CCC(C)O.[C-]#[N+]N: activation energy 79.5 ± 0.6 kcal/mol, energy change 32.4 ± 0.6 kcal/mol
From C/C=C/C(C=O)CO
→ C/C=C/C=C\O.C=O: activation energy 38.3 ± 0.3 kcal/mol, energy change 24.9 ± 0.3 kcal/mol
→ C=O.CC/C=C\C=O: activation energy 47.5 ± 0.3 kcal/mol, energy change 20.4 ± 0.3 kcal/mol
→ C/C=C/[C@H]1CO[C@H]1O: activation energy 53.2 ± 0.3 kcal/mol, energy change 12.2 ± 0.3 kcal/mol
→ C/C=C/C(=C/O)CO: activation energy 55.5 ± 0.3 kcal/mol, energy change 2.7 ± 0.3 kcal/mol
→ CC1C=C(CO)CO1: activation energy 66.8 ± 0.3 kcal/mol, energy change 1.5 ± 0.3 kcal/mol
→ C/C=C/C(=C\O)CO: activation energy 71.3 ± 0.3 kcal/mol, energy change 6.5 ± 0.3 kcal/mol
→ CC[C@H]1OC[C@H]1C=O: activation energy 76.1 ± 0.3 kcal/mol, energy change 10.8 ± 0.3 kcal/mol
From CC/C(=N\C)OC(C)(C)NS
→ CC(C)=NS.CCC(=O)NC: activation energy 21.2 ± 0.8 kcal/mol, energy change -3.1 ± 0.8 kcal/mol
→ C.CC/C(=N\C)O/C(C)=N\S: activation energy 108.8 ± 0.8 kcal/mol, energy change 14.6 ± 0.8 kcal/mol
From CSO[C@H]1C[C@H](O)[C@@H]1CS
→ C=S.O[C@H]1C[C@H](O)C1CS: activation energy 55.9 ± 0.7 kcal/mol, energy change 13.4 ± 0.7 kcal/mol
→ CSOC(CC=O)CCS: activation energy 78.9 ± 0.7 kcal/mol, energy change -12.6 ± 0.7 kcal/mol
→ CSO[C@@H](C)[C@H](C=O)CS: activation energy 79.9 ± 0.7 kcal/mol, energy change -12.6 ± 0.7 kcal/mol